Computed reactions and their energies (gas phase, no zero-point energy; ±0.6 kcal/mol)

CB(CC(C)C)[C:1]#C[SH:2]>>CB(CC(C)C)[CH:1]=C=[S:2]
broken S2–H3; formed C1–H3
energy change -13 kcal/mol

CC([CH2:4][B:1](C)[C:2]#[C:3]S)[CH3:5]>>C[C@@H]1[CH2:4]/[C:2](=[B:1]/C)[C@H:3](S)[CH2:5]1
broken B1–C4, C5–H6; formed C2–C4, C3–C5, C3–H6
energy change 7 kcal/mol